Computed reactions and their energies (electronic energies, gas phase; products apart; from a machine-learned potential, ±3 kJ/mol)

# C=C(Cl)NC(=O)C(C)N

| product | reaction energy (kJ/mol) | kind |
|---|---|---|
| C=C(Cl)/N=C(/O)C(C)N | 59 | [1,3] hydrogen shift |
| C=C=NC(=O)C(C)N.Cl | 137 | loss of hydrogen chloride |
| C=C(Cl)N[C@@]1(O)N[C@@H]1C | 148 |  |
| C#CCl.CC(N)C(=N)O | 230 |  |
| C=C(Cl)N/C(O)=C(\C)N | 92 | [1,3] hydrogen shift |
| C=C(Cl)N=C=O.CCN | 98 |  |